Computed reactions, easiest found (gas phase, electronic energies; reactants and products apart; from a machine-learned potential)

reaction, reaction energy, barrier (kcal/mol)
CN=C=C(C)/C(N)=C\F>>CC(C)(C#N)/C(N)=C\F  -28 ± 1  47 ± 2
CN=C=C(C)/C(N)=C\F>>C=N[C]/C(C)=C(/N)CF  10 ± 1  52 ± 1
CN=C=C(C)/C(N)=C\F>>CN=C=C(C)C(=N)CF  -9 ± 1  57 ± 1
CN=C=C(C)/C(N)=C\F>>CC#CNC.N=C=CF  53 ± 1  66 ± 1
CN=C=C(C)/C(N)=C\F>>C[N+]#CC(C)/C([NH-])=C\F  51 ± 1  70 ± 1
C=CCOPO.FC1=COCN1>>C[C@@H](COPO)[C@@H]1OCN=C1F  -48 ± 1  23 ± 1
C=CCOPO.FC1=COCN1>>OPOCCCC1OCN=C1F  -46 ± 1  27 ± 1
C=CCOPO.FC1=COCN1>>OPO/C=C\C[C@@H]1OCN[C@H]1F  -39 ± 1  40 ± 2